Calculated reactions, lowest barriers found (gas phase, no zero-point energy; reactants and products apart; closed-shell steps only)

Reactant: NN.O=C(O)CF
Product: NNC(O)(O)CF
Barrier: 136 ± 2 kJ/mol
Reaction energy: -31 ± 2 kJ/mol

Reactant: NN.O=C(O)CF
Product: NNC(=O)CF.O
Barrier: 169 ± 2 kJ/mol
Reaction energy: -43 ± 2 kJ/mol

Reactant: NN.O=C(O)CF
Product: F.NNCC(=O)O
Barrier: 264 ± 2 kJ/mol
Reaction energy: -59 ± 2 kJ/mol

Reactant: C/C=C(\N)CC(C)CN
Product: C=C(N)CC.C=CCN
Barrier: 254 ± 3 kJ/mol
Reaction energy: 113 ± 3 kJ/mol

Reactant: C/C=C(\N)CC(C)CN
Product: C=C(C)C/C(N)=C/C.N
Barrier: 328 ± 3 kJ/mol
Reaction energy: 51 ± 3 kJ/mol

Reactant: C/C=C(\N)CC(C)CN
Product: C/C=C(\[NH3+])[CH-]C(C)CN
Barrier: 337 ± 3 kJ/mol
Reaction energy: 285 ± 3 kJ/mol

Reactant: CC(=O)OC(=O)C[SiH3].O=P(O)(O)O
Product: CC(=O)O.O=C(C[SiH3])OP(=O)(O)O
Barrier: 23 ± 4 kJ/mol
Reaction energy: -32 ± 4 kJ/mol

Reactant: CC(=O)OC(=O)C[SiH3].O=P(O)(O)O
Product: CC(=O)OC(=O)C[SiH2]O[PH](O)(O)O
Barrier: 78 ± 4 kJ/mol
Reaction energy: -45 ± 4 kJ/mol

Reactant: CC(=O)OC(=O)C[SiH3].O=P(O)(O)O
Product: CC(=O)OP(=O)(O)O.O=C(O)C[SiH3]
Barrier: 112 ± 4 kJ/mol
Reaction energy: -36 ± 4 kJ/mol

Reactant: CC(=O)OC(=O)C[SiH3].O=P(O)(O)O
Product: CC1(O[PH](O)(O)O)O[SiH2]CC(=O)O1
Barrier: 142 ± 4 kJ/mol
Reaction energy: -5 ± 4 kJ/mol

Reactant: CC(=O)OC(=O)C[SiH3].O=P(O)(O)O
Product: CC(=O)O[C@H](O)[C@H]([SiH3])OP(=O)(O)O
Barrier: 213 ± 4 kJ/mol
Reaction energy: 15 ± 4 kJ/mol

Reactant: C=C(N)CCCN
Product: CC(=N)CCCN
Barrier: 270 ± 2 kJ/mol
Reaction energy: -13 ± 2 kJ/mol

Reactant: C=C(N)CCCN
Product: [CH-]=C([NH3+])CCCN
Barrier: 317 ± 2 kJ/mol
Reaction energy: 297 ± 2 kJ/mol

Reactant: C=C(N)CCCN
Product: C=C([NH3+])[CH-]CCN
Barrier: 323 ± 2 kJ/mol
Reaction energy: 240 ± 2 kJ/mol

Reactant: C=C(N)CCCN
Product: C/C(N)=C/CCN
Barrier: 355 ± 2 kJ/mol
Reaction energy: -16 ± 2 kJ/mol

Reactant: C=C(N)CCCN
Product: C=C(N)CCC=N.[H][H]
Barrier: 442 ± 2 kJ/mol
Reaction energy: 124 ± 2 kJ/mol

Reactant: C/C(C#CCCN)=C/[SiH3]
Product: CC(=C=CCCN)C=[SiH2]
Barrier: 181 ± 3 kJ/mol
Reaction energy: 88 ± 3 kJ/mol

Reactant: C/C(C#CCCN)=C/[SiH3]
Product: C=C=C/C(C)=C\[SiH3].C=N
Barrier: 219 ± 3 kJ/mol
Reaction energy: 112 ± 3 kJ/mol

Reactant: C/C(C#CCCN)=C/[SiH3]
Product: CC1=C=C(CCN)[SiH2]C1
Barrier: 292 ± 3 kJ/mol
Reaction energy: 56 ± 3 kJ/mol

Reactant: C/C(C#CCCN)=C/[SiH3]
Product: C/C(=C/[SiH3])C1=CCCN1
Barrier: 333 ± 3 kJ/mol
Reaction energy: -104 ± 3 kJ/mol

Reactant: CC(=S)C1(C(=O)Cl)C=N1
Product: Cc1sncc1C(=O)Cl
Barrier: 119 ± 9 kJ/mol
Reaction energy: -243 ± 3 kJ/mol

Reactant: CC(=S)C1(C(=O)Cl)C=N1
Product: [C-]#[N+]C(C(=O)Cl)C(C)=S
Barrier: 188 ± 3 kJ/mol
Reaction energy: -42 ± 3 kJ/mol

Reactant: CC(=S)C1(C(=O)Cl)C=N1
Product: C=C(S)C1(C(=O)Cl)C=N1
Barrier: 247 ± 3 kJ/mol
Reaction energy: 22 ± 3 kJ/mol

Reactant: CC(=S)C1(C(=O)Cl)C=N1
Product: C=C1S[C@H]2N[C@@]12C(=O)Cl
Barrier: 253 ± 3 kJ/mol
Reaction energy: -2 ± 3 kJ/mol

Reactant: CC[SiH2]C(Cl)CS
Product: CC[SiH2]C(S)CCl
Barrier: 191 ± 2 kJ/mol
Reaction energy: -3 ± 2 kJ/mol

Reactant: CC[SiH2]C(Cl)CS
Product: CC[SiH](Cl)CCS
Barrier: 220 ± 2 kJ/mol
Reaction energy: -170 ± 2 kJ/mol

Reactant: CC[SiH2]C(Cl)CS
Product: CC[SiH2]/C=C/S.Cl
Barrier: 247 ± 2 kJ/mol
Reaction energy: 62 ± 2 kJ/mol

Reactant: CC[SiH2]C(Cl)CS
Product: C=C(Cl)[SiH2]CC.S
Barrier: 290 ± 2 kJ/mol
Reaction energy: 77 ± 2 kJ/mol

Reactant: CC[SiH2]C(Cl)CS
Product: CC/[SiH]=C/CS.Cl
Barrier: 321 ± 9 kJ/mol
Reaction energy: 152 ± 2 kJ/mol

Reactant: CC[SiH2]C(Cl)CS
Product: C=S.CC[SiH2]CCl
Barrier: 356 ± 2 kJ/mol
Reaction energy: 115 ± 2 kJ/mol

Reactant: CC/C(C=N)=C(\C)OC(C)N
Product: CC=N.CCC(C=N)C(C)=O
Barrier: 142 ± 3 kJ/mol
Reaction energy: 37 ± 3 kJ/mol

Reactant: CC/C(C=N)=C(\C)OC(C)N
Product: CC/C=C(\C)OC(C)NC=N
Barrier: 350 ± 3 kJ/mol
Reaction energy: -6 ± 3 kJ/mol

Reactant: CC/C(C=N)=C(\C)OC(C)N
Product: C[C@H](N)O[C@@H](C)C1(C=N)CC1
Barrier: 351 ± 9 kJ/mol
Reaction energy: 55 ± 3 kJ/mol